Isomers by computed energy, kJ/mol (gas phase, electronic energies; best shapes found; machine-learned potential, ±2 kJ/mol)

CCC1C[S+](C)O1 < CCC(C)C[S+]=O < CC[CH+]CS(C)=O
0, 93, 107

CC(=O)CCC(C(C)=O)C(=O)O < CC1=CC[C@@H](C(=O)O)[C@@](C)(O)O1 < CC(=O)C(C/C=C(/C)O)C(=O)O
0, 2, 35

CB(C)OCCC1CC1 < CBOCC(C)C1CC1 < C[BH-](C)[O+]1CC1C1CC1
0, 35, 265

CC[CH+]CCc1ccccc1 < C[CH+]CCCc1ccccc1 < CCC[CH+]Cc1ccccc1
0, 5, 15

BN(Cl)C(C)(CC)S[SiH3] < [BH2-]=N[S+](Cl)C(C)([SiH3])CC < BN(Cl)SC(C)([SiH3])CC
0, 69, 95

CCC(C=O)[SiH2]CN < CC(C=O)C[SiH2]CN < C[C@@H]1[C@@H](O)[C@H]1[SiH2]CN < C=CC(CO)[SiH2]CN
0, 6, 51, 63